[1,3] hydrogen shift, calculated barrier and reaction energy (gas phase, electronic energies; closed-shell steps only)

barrier, reaction energy in kcal/mol
CC(=O)CCC(C)([O-])O | CC(=O)C[CH-]C(C)(O)O | 46.9 ± 0.4 | 30.9 ± 0.4
CC/N=C/CN | CCN/C=C/N | 68.5 ± 0.4 | 4.9 ± 0.4
CC(C)=C=C(O)CC#N | CC(C)=C/C(O)=C\C#N | 77.8 ± 0.6 | -19.0 ± 0.6
CC([O-])(O)Cc1ccc(F)cc1 | CC(O)(O)[CH-]c1ccc(F)cc1 | 41.0 ± 0.8 | 16.6 ± 0.8
C/C(C=S)=N/S | C=C(C=S)NS | 65.2 ± 0.5 | 7.7 ± 0.4
CCOC(=O)C1NO1 | CCO/C(O)=C1/NO1 | 80.9 ± 0.6 | 42.6 ± 0.6